Calculated reaction path (electronic energies, gas phase; from a machine-learned potential, ±0.02 eV)

NCN(C=O)CO[SiH3] → C=N.O/C=N/CO[SiH3]

Start (Å)
N -0.88 -2.05 0.80
C -0.28 -1.75 -0.47
N 0.76 -0.72 -0.46
C 1.96 -1.03 0.11
O 2.26 -2.13 0.50
C 0.40 0.63 -0.69
O -0.42 1.11 0.36
Si -1.13 2.59 0.32
H -1.21 -1.20 1.24
H -0.19 -2.46 1.41
H 0.16 -2.66 -0.87
H -1.05 -1.40 -1.16
H 2.65 -0.17 0.16
H 1.32 1.23 -0.76
H -0.14 0.71 -1.63
H -0.11 3.66 0.37
H -1.90 2.75 -0.93
H -2.01 2.66 1.49

Saddle point (Å), 1.81 eV above the start
N -0.59 -2.57 1.18
C -0.97 -2.16 0.02
N 0.63 -0.64 -0.39
C 1.63 -0.96 0.39
O 1.78 -2.10 0.95
C 0.57 0.73 -0.80
O -0.43 1.40 -0.04
Si -0.86 2.94 -0.37
H -1.05 -2.13 1.97
H 0.60 -2.59 1.17
H -0.52 -2.60 -0.85
H -1.86 -1.56 -0.11
H 2.42 -0.21 0.58
H 1.53 1.23 -0.66
H 0.30 0.77 -1.86
H 0.30 3.85 -0.30
H -1.44 3.05 -1.73
H -1.86 3.32 0.64

Product (Å), +1.03 eV from the start
N -0.94 -3.01 1.33
C -1.84 -2.43 0.64
N 0.56 -0.39 -0.08
C 1.54 -0.76 0.63
O 1.54 -1.83 1.41
C 0.77 0.82 -0.83
O -0.09 1.82 -0.33
Si -0.24 3.28 -1.05
H -1.29 -3.85 1.79
H 0.65 -2.27 1.37
H -1.57 -1.52 0.11
H -2.86 -2.80 0.57
H 2.50 -0.23 0.67
H 1.81 1.16 -0.77
H 0.52 0.62 -1.88
H 1.04 4.02 -1.02
H -0.64 3.13 -2.46
H -1.26 4.02 -0.30

Changing bonds at start, saddle and product (Å; atoms numbered as listed): N1-H10 1.01, 1.19, 1.76; C2-N3 1.47, 2.25, 3.23; O5-H10 2.63, 1.29, 0.99